Calculated reactions, lowest barriers found (gas phase, no zero-point energy; reactants and products apart; closed-shell steps only; from a machine-learned potential)

Start: C=CC(=O)S.O=C1C(=O)N2ON1O2
1. C=CC(=S)OC1(O)C(=O)N2ON1O2; barrier 35 ± 4 kJ/mol   ΔE -52 ± 4 kJ/mol
2. C=CC(=O)SC1(O)C(=O)N2ON1O2; barrier 158 ± 4 kJ/mol   ΔE -57 ± 4 kJ/mol
3. C=C=C(S)OC1(O)C(=O)N2ON1O2; barrier 169 ± 4 kJ/mol   ΔE 84 ± 4 kJ/mol
4. O=C(S)C1COC2=C(O1)N1ON2O1; barrier 212 ± 4 kJ/mol   ΔE 71 ± 4 kJ/mol


Start: CC(O)C=C=C1CO1
1. CC(O)/C=C1/CC1=O; barrier 132 ± 9 kJ/mol   ΔE -76 ± 1 kJ/mol
2. CC(O)/C=C1\CC1=O; barrier 134 ± 9 kJ/mol   ΔE -72 ± 1 kJ/mol
3. C/C(O)=C\C#CCO; barrier 225 ± 2 kJ/mol   ΔE -127 ± 1 kJ/mol
4. C/C(O)=C/C#CCO; barrier 232 ± 1 kJ/mol   ΔE -141 ± 1 kJ/mol
5. C#CC1CO1.C=CO; barrier 234 ± 2 kJ/mol   ΔE 70 ± 1 kJ/mol


Start: C=C=C[C@@H](C)[C@@H](C)O
1. C=C/C=C/C.CC=O; barrier 181 ± 1 kJ/mol   ΔE -1 ± 1 kJ/mol
2. CC1=C[C@@H](C)[C@@H](C)O1; barrier 234 ± 1 kJ/mol   ΔE -118 ± 1 kJ/mol
3. C=C[C@H]1C[C@@H](O)[C@@H]1C; barrier 245 ± 9 kJ/mol   ΔE -33 ± 1 kJ/mol
4. C=C1C[C@@H](C)[C@@H](C)O1; barrier 265 ± 2 kJ/mol   ΔE -112 ± 1 kJ/mol
5. C=C[C@H]1O[C@H](C)[C@@H]1C; barrier 297 ± 1 kJ/mol   ΔE -12 ± 1 kJ/mol
6. C=C=CC(C)C=C.O; barrier 298 ± 1 kJ/mol   ΔE 67 ± 1 kJ/mol
7. C=C=C/C(C)=C\C.O; barrier 303 ± 1 kJ/mol   ΔE 39 ± 1 kJ/mol


Start: COCC1(C)[C@@H](C)N[C@@H]1C
1. C=C[C@@](C)(COC)[C@@H](C)N; barrier 294 ± 3 kJ/mol   ΔE -17 ± 3 kJ/mol
2. CO[C@]1(C)C[C@@H](C)N[C@@H]1C; barrier 376 ± 3 kJ/mol   ΔE -84 ± 3 kJ/mol